Calculated reaction energies (gas phase, no zero-point energy; products apart; from a machine-learned potential, ±0.6 kcal/mol)

product, reaction energy (kcal/mol)

**C=COC(Cl)C=C**
O=CCC/C=C\Cl	-17.1  ([3,3] sigmatropic shift)
O=CCC/C=C/Cl	-16.8  ([3,3] sigmatropic shift)
C=CO/C=C/CCl	-0.6  ([1,3] shift of a group)
C/C=C/Cl.C=C=O	3.8  (loss of ketene)
C=C=COC=C.Cl	32.2  (loss of hydrogen chloride)
C=C[C@H]1C[C@H](Cl)O1	-1.6
C=C[C-](Cl)/[O+]=C\C	40.8  ([1,4] hydrogen shift)
C=C=CCl.CC=O	20.3  (loss of acetaldehyde)
Cl[C@H]1O[C@@H]2CC[C@H]12	3.4
C[C@H]1C=CO[C@H]1Cl	-21.0

**C=COC/C=C\C#N**
C=CC(C#N)CC=O	-13.5  ([3,3] sigmatropic shift)

**C=COC(C=C)C(N)=O**
NC(=O)/C=C/CCC=O	-18.4  ([3,3] sigmatropic shift)
NC(=O)/C=C\CCC=O	-19.3  ([3,3] sigmatropic shift)
C=C/C=C(\N)OCC=O	13.7  ([3,3] sigmatropic shift)
C=COC(C=C)C(=N)O	16.4  ([1,3] hydrogen shift)
C=C[C@H]1O[C@H](C)NC1=O	-15.1
C=CO/C=C/C.N=C=O	14.2  (loss of isocyanic acid)
NC(=O)C1=CCCCO1	-26.8
C=CC1OCCOC1=N	10.5

**C=COC(/C=C/[SiH3])c1ccco1**
O=CCC([SiH3])/C=C/c1ccco1	-20.4  ([3,3] sigmatropic shift)
O=CCC1C=CO/C1=C/C=C/[SiH3]	-8.2  ([3,3] sigmatropic shift)
[SiH3]/C=C/[C@H]1O[C@@H]2C[C@H]3C=C[C@@]12O3	21.8
C=CO[C@H]1[C@H]2[C@H]([SiH3])[C@@H]3C=C[C@@]21O3	50.0